Easiest reactions found, calculated (gas phase, no zero-point energy; products apart; closed-shell steps only)

Reactant: C1=C2CSC(N2)S1
Product: [S-]/C=C1/CSC=[NH+]1
Barrier: 6 ± 1 kcal/mol
Reaction energy: -24 ± 1 kcal/mol

Reactant: O=C(/C=C\O)CBr
Product: O=C/C=C(\O)CBr
Barrier: 5 ± 1 kcal/mol
Reaction energy: 1 ± 1 kcal/mol

Reactant: O=C(/C=C\O)CBr
Product: OC1C=C(CBr)O1
Barrier: 56 ± 1 kcal/mol
Reaction energy: 33 ± 1 kcal/mol

Reactant: O=C(/C=C\O)CBr
Product: C=C(O)C(Br)C=O
Barrier: 61 ± 3 kcal/mol
Reaction energy: 14 ± 1 kcal/mol

Reactant: O=C(/C=C\O)CBr
Product: O/C=C\C(O)=C/Br
Barrier: 65 ± 1 kcal/mol
Reaction energy: 17 ± 1 kcal/mol

Reactant: O=C(/C=C\O)CBr
Product: O=C(CBr)C[C]O
Barrier: 81 ± 1 kcal/mol
Reaction energy: 55 ± 1 kcal/mol

Reactant: O=C(/C=C\O)CBr
Product: OC=C=C(O)CBr
Barrier: 81 ± 1 kcal/mol
Reaction energy: 35 ± 1 kcal/mol

Reactant: CS(=O)(=O)CC(=O)/C=C(\O)CCO
Product: C/C(O)=C/C(=O)CS(C)(=O)=O.C=O
Barrier: 101 ± 1 kcal/mol
Reaction energy: 19 ± 1 kcal/mol